Isomers, calculated energies in eV (gas phase, no zero-point energy; best shapes found; machine-learned potential)

CC(=O)CC(=O)C(C)(C)C  0.00
C/C(O)=C\C(=O)C(C)(C)C  0.29 ± 0.02
CC(C)(C)C1=CC(O)CO1  0.63 ± 0.02
C=C(O)/C=C(\O)C(C)(C)C  0.64 ± 0.02
C[C@@H](O)[C@@H]1CC(C)(C)C1=O  0.65 ± 0.02

---

ClC1=CSCCC1  0.00
C=C(Cl)CCC=S  0.90 ± 0.02
C=CSCC(=C)Cl  1.07 ± 0.02

---

CB1C[SiH2]C(Cl)CN1  0.00
CBC[Si@@H](Cl)[C@@H]1CN1  1.30 ± 0.02
CBC[SiH2]/C(Cl)=N/C  2.24 ± 0.02
C=NC(Cl)[SiH2]CBC  2.47 ± 0.02
CBC[SiH2]C1(Cl)CN1  2.94 ± 0.02
[CH2-]/[NH+]=C(/Cl)[SiH2]CBC  3.75 ± 0.02

---

F[C@@H]1SC(=P)[C@@H]2O[C@H]12  0.00
FC1=COC=C(P)S1  0.03 ± 0.02
FC1=[S+]C([PH-])=COC1  1.58 ± 0.09
FC1=COC=C([PH-])[SH+]1  2.65 ± 0.03

---

C=CC(=O)C(=O)C=O  0.00
C=C=C(O)C(=O)C=O  0.66 ± 0.01
C=C=C1OC(O)C1=O  1.25 ± 0.01

---

CC1(C)OCCC1S  0.00
CC(C)C(S)CC=O  0.09 ± 0.02
C=CC(S)C(C)(C)O  0.38 ± 0.02
CC(C)=C(S)CCO  0.43 ± 0.02
C=C(C)C(S)CCO  0.59 ± 0.02
CCOC(C)(C)C=S  0.75 ± 0.02
CC(C)OCCC=S  0.81 ± 0.02